Calculated reactions, lowest barriers found (electronic energies, gas phase; reactants and products apart; closed-shell steps only)

Reactions of OCC(O)(F)C=S
* O=C(CO)C(F)S, barrier 37 ± 1 kcal/mol; reaction energy -1 ± 1 kcal/mol
* C=O.O/C(F)=C\S, barrier 38 ± 1 kcal/mol; reaction energy 22 ± 1 kcal/mol  (loss of formaldehyde)
* C=O.O/C(F)=C/S, barrier 46 ± 1 kcal/mol; reaction energy 27 ± 1 kcal/mol  (loss of formaldehyde)
* F.O=C(C=S)CO, barrier 47 ± 1 kcal/mol; reaction energy 10 ± 1 kcal/mol  (loss of hydrogen fluoride)
* O[C@]1(F)CO[C@H]1S, barrier 49 ± 1 kcal/mol; reaction energy 11 ± 1 kcal/mol
* O[C@H]1[C@H](S)[C@]1(O)F, barrier 62 ± 2 kcal/mol; reaction energy 18 ± 1 kcal/mol
* F.OCC(O)=C=S, barrier 69 ± 1 kcal/mol; reaction energy 28 ± 1 kcal/mol  (loss of hydrogen fluoride)
* OC1(F)COSC1, barrier 76 ± 1 kcal/mol; reaction energy 4 ± 1 kcal/mol

Reactions of OPC1CC1.SCC12CN1C2
* OP(CN1CC1CS)C1CC1, barrier 69 ± 2 kcal/mol; reaction energy -40 ± 1 kcal/mol
* OPC1(C2(CS)CNC2)CC1, barrier 72 ± 2 kcal/mol; reaction energy -41 ± 1 kcal/mol

Reactions of C=NC(C)(C)C(=O)CN
* CC1(C)NCNCC1=O, barrier 48 ± 1 kcal/mol; reaction energy -12 ± 1 kcal/mol
* C#N.CC(C)=C(O)CN, barrier 51 ± 1 kcal/mol; reaction energy 10 ± 1 kcal/mol  (loss of hydrogen cyanide)
* CN=C(C)C.NC=C=O, barrier 69 ± 1 kcal/mol; reaction energy 29 ± 1 kcal/mol
* C=N.C=NC(C)(C)C=O, barrier 90 ± 2 kcal/mol; reaction energy 27 ± 1 kcal/mol

Reactions of COC1=C(C)N1.CSC(N)C=S
* COC1=C(C)[NH+]1C([S-])C(N)SC, barrier 1 ± 1 kcal/mol; reaction energy -14 ± 1 kcal/mol  (addition)
* COC1=N[C@]1(C)[C@@H](S)[C@@H](N)SC, barrier 3 ± 1 kcal/mol; reaction energy -63 ± 1 kcal/mol  (addition)

Reactions of CC1=NC(=C=O)CN=C1F
* Cc1nc(C=O)cnc1F, barrier 56 ± 1 kcal/mol; reaction energy -29 ± 1 kcal/mol  (hydrogen shift)
* CC1[N-]C(=C=O)C=[N+]=C1F, barrier 57 ± 1 kcal/mol; reaction energy 31 ± 1 kcal/mol  (hydrogen shift)
* CC1=C(F)N=CC(=C=O)N1, barrier 65 ± 1 kcal/mol; reaction energy 11 ± 1 kcal/mol  ([1,5] hydrogen shift)
* C=C1NC(=C=O)CN=C1F, barrier 72 ± 1 kcal/mol; reaction energy 11 ± 1 kcal/mol  ([1,3] hydrogen shift)
* Cc1nccnc1F.[C-]#[O+], barrier 74 ± 1 kcal/mol; reaction energy -27 ± 1 kcal/mol  (loss of carbon monoxide)
* C=C(/N=C(/C)C#N)C(=O)F, barrier 83 ± 1 kcal/mol; reaction energy -12 ± 1 kcal/mol

Reactions of Clc1ccc(-c2ccc(Cl)cc2)cc1
* ClC1=C[C@H]2C(=C3C=CC(Cl)=C[C@@H]32)C=C1, barrier 78 ± 1 kcal/mol; reaction energy 76 ± 1 kcal/mol  (ring closure (ring of 4))

Reactions of C=C1NNC1O.C[C@H]1[C@@H](Br)N1C
* C=CNNC=O.C[C@H]1[C@@H](Br)N1C, barrier 45 ± 1 kcal/mol; reaction energy -23 ± 1 kcal/mol

Reactions of C=C(C)NC(F)CC
* C=C(C)/N=C/CC.F, barrier 43 ± 1 kcal/mol; reaction energy 15 ± 1 kcal/mol  (loss of hydrogen fluoride)
* C=C(C)/N=C\CC.F, barrier 44 ± 1 kcal/mol; reaction energy 18 ± 1 kcal/mol  (loss of hydrogen fluoride)
* C=C(C)N/C=C/C.F, barrier 48 ± 1 kcal/mol; reaction energy 17 ± 1 kcal/mol  (loss of hydrogen fluoride)
* CCC(F)N=C(C)C, barrier 64 ± 1 kcal/mol; reaction energy 0 ± 1 kcal/mol  ([1,3] hydrogen shift)
* [CH-]=C(C)[NH2+]C(F)CC, barrier 78 ± 1 kcal/mol; reaction energy 75 ± 1 kcal/mol  ([1,3] hydrogen shift)
* C=C([CH2-])[NH2+]C(F)CC, barrier 80 ± 1 kcal/mol; reaction energy 64 ± 1 kcal/mol  ([1,3] hydrogen shift)
* C/C=C\F.C=C(C)N, barrier 86 ± 1 kcal/mol; reaction energy 26 ± 1 kcal/mol
* C=C(C)/N=C\F.CC, barrier 109 ± 1 kcal/mol; reaction energy 23 ± 1 kcal/mol  (loss of ethane)

Reactions of C[C@H](O)[C@](C)(O)SP
* CC(=O)C(C)O.[PH3]=S, barrier 29 ± 1 kcal/mol; reaction energy 13 ± 1 kcal/mol
* CC(=S)C(C)O.OP, barrier 43 ± 1 kcal/mol; reaction energy 19 ± 1 kcal/mol
* C[C@H](OP)[C@](C)(O)S, barrier 52 ± 1 kcal/mol; reaction energy 5 ± 1 kcal/mol
* C[C@@H]1OPS[C@@]1(C)O.[H][H], barrier 69 ± 1 kcal/mol; reaction energy 8 ± 1 kcal/mol  (loss of hydrogen)
* C=CC(C)(O)SP.O, barrier 73 ± 1 kcal/mol; reaction energy 17 ± 1 kcal/mol  (loss of water)
* C=C(SP)C(C)O.O, barrier 76 ± 1 kcal/mol; reaction energy 18 ± 1 kcal/mol  (loss of water)

Reactions of [O-]C1=C=[NH+]C(F)CC1
* O=C=C1CCC(F)N1, barrier 23 ± 1 kcal/mol; reaction energy -22 ± 1 kcal/mol  ([1,2] shift of a group)
* O=C1C=NC(F)CC1, barrier 49 ± 1 kcal/mol; reaction energy -37 ± 1 kcal/mol  ([1,2] hydrogen shift)
* OC1=CCC(F)N[C]1, barrier 61 ± 1 kcal/mol; reaction energy 0 ± 1 kcal/mol  ([1,3] hydrogen shift)
* F.[O-]C1=C=[NH+]C=CC1, barrier 62 ± 1 kcal/mol; reaction energy 13 ± 1 kcal/mol  (loss of hydrogen fluoride)
* C=C([O-])C#[NH+].C=CF, barrier 66 ± 1 kcal/mol; reaction energy 47 ± 1 kcal/mol  (retro-[4+2] cycloaddition)
* F.[O-]C1=C=[N+]=CCC1, barrier 68 ± 1 kcal/mol; reaction energy 25 ± 1 kcal/mol  (loss of hydrogen fluoride)

Reactions of C/C=C(P)/C(Br)=C\S
* C[C@H]1C(P)=C(Br)[C@H]1S, barrier 40 ± 1 kcal/mol; reaction energy 3 ± 1 kcal/mol  (ring closure (ring of 4))
* CC=C=C(Br)C=S.P, barrier 46 ± 1 kcal/mol; reaction energy 35 ± 1 kcal/mol
* Br.C=CC(P)=C=CS, barrier 60 ± 1 kcal/mol; reaction energy 30 ± 1 kcal/mol  (loss of hydrogen bromide)

Reactions of CC/N=C/ON.N#CC(=O)Cl
* C/C=N/C(/N=C/C(=O)Cl)ON, barrier 33 ± 1 kcal/mol; reaction energy -10 ± 1 kcal/mol  (addition)
* C#N.NO/C=N/CCC(=O)Cl, barrier 85 ± 1 kcal/mol; reaction energy -13 ± 1 kcal/mol